Isomers, calculated energies in kcal/mol (electronic energies, gas phase; best shapes found; machine-learned potential)

BC(CN)C(=O)O  0.0
BC(CN)=C(O)O  3.7 ± 0.5
B/C(C[NH3+])=C(/[O-])O  4.1 ± 0.5
[BH3-]C(C=[NH2+])C(=O)O  5.2 ± 0.5

CC1(C)SC(Cl)=C/C1=C/CF  0.0
C=C(C)[C@@H]1C=C(Cl)S[C@@H]1CF  5.4 ± 0.8
CC(C)=C(/C=C/F)CC(=S)Cl  14.7 ± 0.8
C=C/C(CC(=S)Cl)=C(/C)CF  17.2 ± 0.8
C=C(C)/C(=C\CF)CC(=S)Cl  17.8 ± 0.8
CC1=C(CC(=S)Cl)C(CF)C1  19.6 ± 0.8
C=C(C)[C@@]1(/C=C\F)C[C@@]1(S)Cl  31.5 ± 0.8
CC1=C2C[C@@](Cl)(SC1)[C@H]2CF  46.1 ± 0.8

C=C1CCC(=O)C1=C=S  0.0
C=C1CC=C(O)C1=C=S  13.2 ± 0.6
CC1=C(C#[S+])C([O-])=CC1  46.9 ± 2.2

C[C@@H]1CCP[C@H]1O  0.0
C[C@@H]1CCP[C@@H]1O  0.0
CC(C=O)CCP  10.2 ± 0.5
C/C(=C/O)CCP  17.2 ± 0.5

C/C(N)=N/C(O)=N/C#N  0.0
C/C(N)=N/C(=O)N=C=N  2.3 ± 0.7
CC(=N)/N=C(\O)N=C=N  11.8 ± 0.7

C/C=C1\C(C)=NC12C=C2C  0.0
CC#C/C(C)=N\C1=CC1C  13.7 ± 0.7
CC#CC(C)(C)N=C1C=C1  18.1 ± 0.7
CC1=C=C(C)[C@@H]2C(=N1)[C@@H]2C  25.0 ± 0.7

C=C(C=S)COC(F)=C=N  0.0
C=CC(=S)COC(F)=C=N  2.0 ± 0.7
N=C=C(F)OC[C@@]12C[C@@H]1S2  27.4 ± 0.7

N=C=C=C(F)C(=C=C=O)NN  0.0
N=C=C/C(F)=C(/C#CO)N=N  13.1 ± 0.8
N=C=C=C(F)/C(C#CO)=N\N  23.6 ± 0.8

NCC(=C=S)N(N)P  0.0
NCSC#CN(N)P  10.5 ± 0.6
NCS/C=[C-]/[N+](N)=P  27.5 ± 0.6

CN1C=C(C#N)OC(F)C1=O  0.0
CN1C=C(C#N)OC(F)=C1O  35.4 ± 0.8
CN1[C][C@@H](C#N)O[C@@H](F)C1=O  47.4 ± 0.8
C[N+]1=CC(C#N)OC(F)=C1[O-]  54.5 ± 2.1
C[NH+]1C=C(C#N)OC(F)=C1[O-]  59.3 ± 0.8
C/N=C/C1=C=NC(=O)C(F)O1  69.4 ± 0.8